Lowest calculated barriers found (gas phase, no zero-point energy)

reaction, barrier, reaction energy (kcal/mol)
C[C@@H]1/C(=N\P)[C@@]1(C)Cl -> CC/C(N=P)=C(\C)Cl | 39 ± 2 | -18 ± 1
C[C@@H]1/C(=N\P)[C@@]1(C)Cl -> C=C(Cl)/C(=C/C)NP | 42 ± 1 | -19 ± 1